Isomers, calculated energies in kcal/mol (electronic energies, gas phase; best shapes found)

isomer,energy
CCCC(=O)OCOC=O,0
CCC1OCOCOC1=O,20 ± 1
CC/C=C(\O)OCOC=O,25 ± 1
CC/C=C(\OC=O)OCO,28 ± 1

isomer,energy
CCC1=C[C@@H](N)O[C@H]1C,0
C=C(CC)C(C)OC=N,10 ± 1
CC/C(=C/C=N)C(C)O,11 ± 1

isomer,energy
CCC(F)(NN)C(C)=S,0
C=C(S)C(F)(CC)NN,2 ± 1
CC[C@@]1(F)NN[C@@]1(C)S,7 ± 1

isomer,energy
CC(=O)C(N)CO,0
C=C(O)C(N)CO,11 ± 1
N[C@@H]1C[C@]1(O)CO,24 ± 1

isomer,energy
C=C1CSN=C1C,0
C#CC/C(C)=N/S,38 ± 2
C=C1CC1(C)N=S,59 ± 2

isomer,energy
C=C[C@@]1(N)C/C(=N/O)[C@H](C)N1,0
C=CC(=N)N[C@@H](C)[C@H](C)N=O,18 ± 1
C=C[C@@]1(N)C[C@H](N=O)[C@H](C)N1,18 ± 1
C=CNC(N)(C=C)C/C=N/O,20 ± 1
C=CC(=N)C[C@H](N=O)[C@H](C)N,25 ± 1